Loss of hydrogen bromide: 12 computed examples (gas phase, electronic energies; products apart; closed-shell steps only; machine-learned potential, ±2 kJ/mol)

(reaction energy; kJ/mol)
CON1SCC=CC1(O)Br>>Br.CON1SC=CC=C1O  75
C[C@H](Br)N1CNNC[C@H]1C>>Br.C=CN1CNNCC1C  90
NNC(Br)C(=O)F>>Br.N/N=C\C(=O)F  26
COC(C)(Br)CF>>Br.C=C(CF)OC  91
CC#COC(C)(C)Br>>Br.C=C(C)OC#CC  97
CC[C@](C)(O)[C@@](C)(F)Br>>Br.C=C(F)C(C)(O)CC  97
C=CON1COC(Br)C1>>Br.C=CON1C=COC1  89
COC(C)(Br)CF>>Br.CO/C(C)=C/F  99
C[C@H]1[C@@H](Br)CCCN1N>>Br.CC1C=CCCN1N  86
CC(C)(CCBr)NN>>Br.C=CC(C)(C)NN  86
C[C@H]1N[C@@H]1[C@H](Br)[SiH2]N>>Br.C[C@H]1N[C@@H]1/C=[SiH]/N  167
C=C(Br)C(C)CSN>>Br.C#CC(C)CSN  146